Isomers, calculated energies in eV (gas phase, no zero-point energy; best shapes found; ±0.03 eV)

isomer,energy
C=C/C(C)=C(\C)N=C=N,0.00
CC1=C(C)C(NC#N)C1,0.21
CC1=CCC1(C)NC#N,0.25
CC1=CCC1(C)N=C=N,0.44
C=C=CC/C(C)=N/C=N,0.98